Calculated reactions, lowest barriers found (gas phase, electronic energies; products apart; ±0.7 kcal/mol)

NC[C@@H]1O[C@@H]2CCNC1=N2
1. C=C.N=C1N=COC1CN; Ea = 15.4 kcal/mol; ΔE -38.2 kcal/mol  (retro-[4+2] cycloaddition)
2. NC[C@@H]1O[C@@]12N=CCCN2; Ea = 25.2 kcal/mol; ΔE -38.6 kcal/mol  ([1,3] shift of a group)
3. NC/C=C1\NCCN1C=O; Ea = 40.4 kcal/mol; ΔE -65.9 kcal/mol
4. NC[C@@H]1O[C@@H]2CCN=C1N2; Ea = 42.1 kcal/mol; ΔE -27.7 kcal/mol  ([1,3] hydrogen shift)